Easiest reactions found, calculated (electronic energies, gas phase; products apart)

product, barrier, reaction energy (kJ/mol)

From CBSC
CB1CS1.[H][H]	208 ± 1	132 ± 1  (loss of hydrogen)
C[BH-]1C[SH+]1	234 ± 1	80 ± 1
B1CS1.C	244 ± 1	117 ± 1  (loss of methane)
C.CB=S	303 ± 8	-17 ± 1  (loss of methane)